Calculated reactions, lowest barriers found (electronic energies, gas phase; products apart, ions in contact)

CNC(C#CP)C=O
- CN[C@@H]1C(=C=P)[C@@H]1O: barrier 170 ± 2 kJ/mol, energy change 83 ± 2 kJ/mol
- CNC=C=CP.[C-]#[O+]: barrier 189 ± 2 kJ/mol, energy change -4 ± 2 kJ/mol
- C=N.O=CC=C=CP: barrier 207 ± 2 kJ/mol, energy change 57 ± 2 kJ/mol
- CNc1coc(P)c1: barrier 250 ± 2 kJ/mol, energy change -135 ± 2 kJ/mol
- CN/C(C#CP)=C/O: barrier 276 ± 2 kJ/mol, energy change -1 ± 2 kJ/mol
- C=O.CNC=C=C=P: barrier 277 ± 2 kJ/mol, energy change 94 ± 2 kJ/mol
- C#CP.C/N=C\C=O: barrier 312 ± 2 kJ/mol, energy change 102 ± 2 kJ/mol

* * *

N/C=C1/CC1CCCl
- NC1C/C1=C/CCCl: barrier 163 ± 9 kJ/mol, energy change 25 ± 2 kJ/mol

* * *

C/C(S)=C(\C)CF
- C=C(C)C(C)=S.F: barrier 134 ± 2 kJ/mol, energy change 19 ± 2 kJ/mol
- CC(=S)C(C)CF: barrier 237 ± 2 kJ/mol, energy change -15 ± 2 kJ/mol
- CC(=S)/C(C)=C\F.[H][H]: barrier 247 ± 2 kJ/mol, energy change 124 ± 2 kJ/mol
- C=C(C)C(=C)S.F: barrier 273 ± 2 kJ/mol, energy change 42 ± 2 kJ/mol
- C=C(CF)C(C)=S.[H][H]: barrier 313 ± 2 kJ/mol, energy change 126 ± 2 kJ/mol
- C=C=C(C)CF.S: barrier 343 ± 2 kJ/mol, energy change 139 ± 2 kJ/mol
- C.CC(=C=S)CF: barrier 414 ± 2 kJ/mol, energy change 89 ± 2 kJ/mol

* * *

CC#C[C@@](N)(Br)[C@@H](C)CCl
- CC#CC(=[NH2+])C(C)CCl.[Br-]: barrier 64 ± 3 kJ/mol, energy change 26 ± 3 kJ/mol
- C=CCCl.CC=C=C(N)Br: barrier 274 ± 3 kJ/mol, energy change 135 ± 3 kJ/mol
- C/C=C\Cl.CC=C=C(N)Br: barrier 286 ± 3 kJ/mol, energy change 126 ± 3 kJ/mol
- C/C=C/Cl.CC=C=C(N)Br: barrier 288 ± 3 kJ/mol, energy change 128 ± 3 kJ/mol
- Br.CC#C/C(N)=C(/C)CCl: barrier 291 ± 3 kJ/mol, energy change 60 ± 3 kJ/mol
- C[C@@H]1C[C@@H](CCl)C(N)=C1Br: barrier 308 ± 3 kJ/mol, energy change -135 ± 3 kJ/mol